Calculated reaction path (gas phase, electronic energies; ±2 kJ/mol)

C=NCC#N.[F-] → C=N[CH-]C#N.F (hydrogen transfer between molecules)

10
reactant, positions in Å
C -1.5 -0.5 0.3
N -0.6 0.2 0.9
C 0.5 0.6 0.1
C 1.8 0.3 0.7
N 2.9 0.0 1.1
H -2.3 -0.8 0.9
H -1.4 -0.7 -0.8
H 0.4 0.2 -1.0
H 0.5 1.7 -0.0
F -0.4 -0.5 -2.3

10
transition state, 17 kJ/mol above the reactant
C -1.7 -0.0 0.4
N -0.5 -0.2 0.9
C 0.6 0.3 0.0
C 1.8 0.3 0.7
N 2.9 0.3 1.3
H -2.5 -0.4 0.9
H -1.9 0.4 -0.6
H 0.6 -0.4 -1.0
H 0.4 1.3 -0.4
F 0.4 -1.1 -2.1

10
product, 0 kJ/mol relative to the reactant
C -1.7 0.1 0.4
N -0.5 -0.2 0.8
C 0.5 0.3 0.1
C 1.8 0.4 0.7
N 2.8 0.4 1.2
H -2.6 -0.3 1.0
H -2.0 0.8 -0.4
H 0.7 -0.8 -1.2
H 0.3 1.2 -0.6
F 0.7 -1.4 -2.0

Changing bonds at start, saddle and product (Å; atoms numbered as listed): C3–H8 1.12, 1.24, 1.74; H8–F10 1.72, 1.32, 0.98


CNCOC1=CC(=O)CCS1 → CNCC1C(=O)CCSC1=O ([1,3] shift of a group)

22
reactant, positions in Å
C -2.6 -1.7 2.0
N -1.5 -2.4 1.6
C -0.4 -1.7 1.2
O -0.7 -0.9 0.0
C 0.1 0.0 -0.4
C -0.4 1.1 -1.2
C 0.4 2.0 -1.9
O -0.1 2.9 -2.6
C 1.9 1.9 -1.8
C 2.4 1.4 -0.5
S 1.8 -0.2 -0.1
H -3.4 -2.3 2.4
H -2.3 -1.0 2.9
H -3.0 -1.0 1.2
H -1.7 -3.1 1.0
H -0.0 -1.0 2.0
H 0.5 -2.4 1.0
H -1.4 1.1 -1.3
H 2.4 2.9 -2.1
H 2.2 1.2 -2.6
H 2.1 2.1 0.3
H 3.5 1.4 -0.5

22
transition state, 127 kJ/mol above the reactant
C -2.5 -1.7 1.9
N -1.1 -1.5 2.1
C -0.5 -0.4 1.8
O -1.0 -1.3 -0.5
C -0.1 -0.4 -0.9
C -0.4 0.9 -1.0
C 0.5 2.0 -1.5
O 0.1 3.1 -1.5
C 1.8 1.6 -1.9
C 2.5 0.5 -1.0
S 1.6 -1.0 -1.0
H -3.0 -2.2 2.8
H -3.0 -0.7 1.8
H -2.6 -2.3 1.0
H -0.6 -2.3 2.3
H -1.1 0.4 1.5
H 0.6 -0.4 1.8
H -1.4 1.2 -0.8
H 2.4 2.5 -1.9
H 1.8 1.2 -2.9
H 2.6 0.9 -0.0
H 3.5 0.3 -1.4

22
product, -58 kJ/mol relative to the reactant
C -2.6 -0.4 1.7
N -1.1 -0.5 1.9
C -0.3 0.4 1.1
O -0.8 -2.2 -0.7
C -0.0 -1.3 -0.7
C -0.4 0.1 -0.4
C 0.4 1.2 -1.1
O -0.1 2.3 -1.2
C 1.8 0.9 -1.6
C 2.5 -0.1 -0.8
S 1.7 -1.7 -0.8
H -3.1 -1.1 2.4
H -2.9 0.6 1.8
H -2.8 -0.8 0.7
H -0.8 -1.4 1.9
H -0.7 1.4 1.3
H 0.7 0.3 1.5
H -1.5 0.2 -0.7
H 2.3 1.9 -1.7
H 1.7 0.5 -2.7
H 2.6 0.3 0.2
H 3.5 -0.3 -1.2

Bond lengths, start to saddle to product (Å; atoms in order): C3–O4 1.46, 2.54, 3.22; C3–C6 3.62, 3.09, 1.57